Easiest computed reactions found for CSC#N, by partner (gas phase, no zero-point energy; relative to separate molecules; machine-learned potential)

- hydrogen chloride → CSC(=N)Cl (barrier 131 ± 1 kJ/mol, reaction energy -35 ± 2 kJ/mol)
- aniline → CSC(=N)C1C=CC=CC1=N (barrier 137 ± 3 kJ/mol, reaction energy +55 ± 3 kJ/mol)
- imidazole → CSC1=N[C@H]2C=N[C@@H]1N2 (barrier 138 ± 3 kJ/mol, reaction energy +68 ± 3 kJ/mol)
- dimethylamine → CSC(=N)N(C)C (barrier 161 ± 2 kJ/mol, reaction energy -77 ± 2 kJ/mol)
- methyl vinyl ether → COC(CC#N)SC (barrier 197 ± 9 kJ/mol, reaction energy -107 ± 2 kJ/mol)
- phosphine → CS[PH3]C#N (barrier 200 ± 2 kJ/mol, reaction energy +98 ± 2 kJ/mol)